[R]C(Cl)C[O-] (dissociation): calculated barriers for 7 substituents R (electronic energies, gas phase; products in contact; lowest routes found)

R = carboxy: O=C(O)C(Cl)C[O-] → C=O.[O-]/C(O)=C/Cl

| R | barrier (kJ/mol) | reaction energy (kJ/mol) |
|---|---|---|
| nitro | 22 ± 2 | 8 ± 2 |
| acetyl | 35 ± 2 | 28 ± 2 |
| carboxy | 37 ± 2 | 29 ± 2 |
| methoxycarbonyl | 38 ± 2 | 36 ± 2 |
| formyl | 40 ± 2 | 23 ± 2 |
| 4-cyanophenyl | 46 ± 4 | 39 ± 4 |
| 4-pyridyl | 51 ± 3 | 50 ± 3 |